Calculated reactions, lowest barriers found (gas phase, no zero-point energy; products apart; machine-learned potential)

C=C(/C=C/C(F)F)C1CCC1
- FC(F)C1C=C(C2CCC2)C1: barrier 195 ± 3 kJ/mol, ΔE = +31 ± 3 kJ/mol


C=C/C=C\C(=C)O
- OC1=CC=CCC1: barrier 128 ± 1 kJ/mol, ΔE = -80 ± 1 kJ/mol
- C=C=C/C=C(\C)O: barrier 183 ± 1 kJ/mol, ΔE = +48 ± 1 kJ/mol
- C=C(O)C1C=CC1: barrier 207 ± 2 kJ/mol, ΔE = +52 ± 1 kJ/mol
- CC1C=CC(=O)C1: barrier 219 ± 1 kJ/mol, ΔE = -120 ± 1 kJ/mol
- O[C@]12CC=C[C@H]1C2: barrier 228 ± 8 kJ/mol, ΔE = -6 ± 1 kJ/mol
- C/C(O)=C\C1C=C1: barrier 309 ± 8 kJ/mol, ΔE = +149 ± 1 kJ/mol


C=C/C=C\CCO
- C/C=C\C=C\CO: barrier 166 ± 1 kJ/mol, ΔE = -10 ± 1 kJ/mol
- C/C=C\C=C/CO: barrier 167 ± 1 kJ/mol, ΔE = -3 ± 1 kJ/mol
- C=CCC=C.C=O: barrier 204 ± 1 kJ/mol, ΔE = +97 ± 1 kJ/mol
- C1=CCCOCC1: barrier 273 ± 2 kJ/mol, ΔE = -30 ± 1 kJ/mol
- C=CCC1CCO1: barrier 305 ± 1 kJ/mol, ΔE = +45 ± 1 kJ/mol